Calculated reactions (gas phase, no zero-point energy; relative to separate molecules; closed-shell steps only; machine-learned potential)

product, barrier (kcal/mol)

Start: C/C=C(\C)C/N=C(\F)Br
C=NC(F)Br.CC#CC	70.0 ± 0.6
C=C[C@]1(C)CN1[C@H](F)Br	73.9 ± 0.7
C=C1CN[C@](F)(Br)[C@@H]1C	74.8 ± 2.1
C=CC(=C)C.N=C(F)Br	81.3 ± 0.6

Start: COC/C=C(/F)CS
C=CC(F)CS.C=O	51.2 ± 0.6  (loss of formaldehyde)

Start: O=C1OCC1Cl.OC1=C(F)CN1
O=C1NC[C@]1(F)[C@]1(O)OC[C@@H]1Cl	9.0 ± 0.8  (addition)
OC1=NC[C@]1(F)[C@@]1(O)OC[C@H]1Cl	10.8 ± 0.9  (addition)
O=C1NCC1F.O=C1OCC1Cl	42.5 ± 0.8  (hydrogen shift, carried by another molecule)

Start: O=CC1C[SiH2]C1=O
O=C=[SiH]C/C=C\O	42.0 ± 0.5
C=CC=O.O=C=[SiH2]	42.3 ± 0.5  (retro-[2+2] cycloaddition)
O=C=CC[SiH2]C=O	55.7 ± 0.5
O=CC1=C(O)[SiH2]C1	66.1 ± 0.5  ([1,3] hydrogen shift)

Start: O=C1C2C(F)=CP12
O=C1C=C(F)C=P1	16.0 ± 2.1  (ring opening)
FC1=CP=C1.[C-]#[O+]	18.9 ± 0.5  (retro-[4+1] cycloaddition)
O=C=C1PC=C1F	34.1 ± 0.6
O=C1C=PC=C1F	46.0 ± 0.5
O=C=C1P=CC1F	53.4 ± 0.6

Start: C=NCCOC(O)C=N
N=CC1OCCNCO1	39.9 ± 0.7
C=NCCO.N=CC=O	49.2 ± 0.6
C=CN=C.N=CC(O)O	70.5 ± 0.6
C=N.C=NCCOC=O	85.6 ± 0.6

Start: CCOC(N)(CC)CNC
CCC(=N)CNC.CCO	50.1 ± 0.7  (loss of ethanol)
C/C=C(\N)CNC.CCO	54.4 ± 0.7  (loss of ethanol)
CCC(=O)CNC.CCN	74.1 ± 0.7
CCOC([NH3+])([CH-]NC)CC	79.5 ± 0.7  ([1,3] hydrogen shift)
C.CCOC1(N)CN(C)C1	110.3 ± 2.1  (loss of methane)

Start: CC(N)C#CC(F)=S
CC(N)C(F)=C=C=S	62.1 ± 0.6  ([1,3] shift of a group)
C#CC(F)=S.CC=N	63.5 ± 0.6
CC(N)=C=C=C=S.F	68.8 ± 0.6  (loss of hydrogen fluoride)
CC1NC1=C=C(F)S	71.9 ± 0.6
NC1CC1=C=C(F)S	72.4 ± 0.6
CC=C=C=C(F)SN	75.8 ± 0.6  ([1,5] shift of a group)
CC1N/C1=C/C(F)=S	87.8 ± 0.6